Easiest reactions found, calculated (electronic energies, gas phase; reactants and products apart; closed-shell steps only; machine-learned potential)

CC(C)=CC#CO
→ C=C(C)C=C=CO: energy change -26 ± 1 kJ/mol; barrier 188 ± 1 kJ/mol  ([1,5] hydrogen shift)
→ CC(C)=CC=C=O: energy change -123 ± 1 kJ/mol; barrier 243 ± 1 kJ/mol


SCNN1CSC(Cl)C1
→ [S-]C[NH2+]N1CSC(Cl)C1: energy change 109 ± 3 kJ/mol; barrier 149 ± 3 kJ/mol  ([1,3] hydrogen shift)
→ C=NN1CSC(Cl)C1.S: energy change 60 ± 3 kJ/mol; barrier 186 ± 3 kJ/mol  (loss of hydrogen sulfide)
→ ClC1CNCS1.N=CS: energy change -36 ± 3 kJ/mol; barrier 274 ± 3 kJ/mol
→ Cl.SCNN1C=CSC1: energy change 71 ± 3 kJ/mol; barrier 277 ± 3 kJ/mol  (loss of hydrogen chloride)


CC1(Cl)SOSC1=O
→ C/C(Cl)=C1\OSOS1: energy change 126 ± 2 kJ/mol; barrier 265 ± 9 kJ/mol  ([1,3] shift of a group)
→ C/[S+]=C(\Cl)C([O-])=S=O: energy change 114 ± 9 kJ/mol; barrier 305 ± 2 kJ/mol


F[C@@]12N=N[C@@H]1O2.OC1=CN=C=C1
→ O=C(F)/C=N\N=C1/C=C(O)C=N1: energy change -648 ± 4 kJ/mol; barrier 26 ± 4 kJ/mol
→ N#N.O=CC1(F)C2=CC(O)=CN21: energy change -606 ± 4 kJ/mol; barrier 69 ± 9 kJ/mol
→ N#N.O=C/C(F)=C1/C=C(O)C=N1: energy change -782 ± 4 kJ/mol; barrier 73 ± 9 kJ/mol